Lowest calculated barriers found (gas phase, no zero-point energy; products apart; from a machine-learned potential, ±0.7 kcal/mol)

Reactions of C[BH2-]OC(=[NH2+])CC(F)(F)F
→ CBOC(N)CC(F)(F)F: ΔE -21.6 kcal/mol, Ea = 20.0 kcal/mol
→ BOC(C)(N)CC(F)(F)F: ΔE -11.3 kcal/mol, Ea = 42.9 kcal/mol
→ C[BH2-][OH+]/C(N)=C\C(F)(F)F: ΔE 31.2 kcal/mol, Ea = 72.3 kcal/mol
→ C[BH2-]OC(=[NH2+])C=C(F)F.F: ΔE 29.6 kcal/mol, Ea = 73.1 kcal/mol
→ C[BH2-]O/C([NH3+])=C/C(F)(F)F: ΔE 34.0 kcal/mol, Ea = 85.4 kcal/mol